Computed reactions and their energies (gas phase, electronic energies; relative to separate molecules; products apart, ions in contact; closed-shell steps only)

Start: C/C(=C/[SiH3])P(C)C#COSCl

| product | reaction energy (kJ/mol) | kind |
|---|---|---|
| C/C(=C/[SiH3])P(C)#CC#[O+].[S-]Cl | 34 ± 9 | dissociation |
| CC(=C=P/C(C)=C\[SiH3])OSCl | -63 ± 3 | [1,3] shift of a group |
| C.C/C(C=[SiH2])=P\C#COSCl | 141 ± 3 | loss of methane |

---

Start: C[C@H]1CNC[C@@H](Cl)C1

| product | reaction energy (kJ/mol) | kind |
|---|---|---|
| CC1C=CCNC1.Cl | 90 ± 2 | loss of hydrogen chloride |
| C[C@H]1CNCC[C@H]1Cl | 2 ± 2 |  |
| CC1C[NH2+]C[C-](Cl)C1 | 282 ± 2 | hydrogen shift |
| C[C@H]1CNC[C@H]1CCl | 38 ± 2 |  |
| C=NCC(Cl)CCC | 76 ± 2 |  |
| C=CCC(Cl)CNC | 107 ± 2 |  |

---

Start: NCC/C(N)=C(/C=S)SCN

| product | reaction energy (kJ/mol) | kind |
|---|---|---|
| N=C(CCN)/C(=C\S)SCN | 44 ± 3 | [1,5] hydrogen shift |
| C=N.NCC/C(N)=C(\S)C=S | 85 ± 3 |  |
| NCS[C@H](C=S)[C@]1(N)CCN1 | 103 ± 3 |  |

---

Start: CC1=NN(C)C(C)OC1

| product | reaction energy (kJ/mol) | kind |
|---|---|---|
| C=C(C)/N=N/C.CC=O | 102 ± 3 | retro-[4+2] cycloaddition |
| C=CN(C)/N=C(/C)CO | 76 ± 3 |  |
| C=NC(C)OCC(C)=N | -3 ± 3 |  |
| C=C1COC(C)N(C)N1 | 53 ± 3 | [1,3] hydrogen shift |

---

Start: BC(C)/C=N/N.CC1=C(Cl)SC1

| product | reaction energy (kJ/mol) | kind |
|---|---|---|
| C[C@H](B[C@@]1(C)CS[C@@H]1Cl)/C=N/N | -135 ± 4 | addition |

---

Start: NC(=O)N1CCC(=O)C1

| product | reaction energy (kJ/mol) | kind |
|---|---|---|
| N=C(O)N1CCC(=O)C1 | 62 ± 3 | [1,3] hydrogen shift |
| N=C([O-])[NH+]1CCC(=O)C1 | 121 ± 3 | [1,3] hydrogen shift |
| O=C1NC2(O)CCN1C2 | 69 ± 3 |  |
| NC(=O)N1CC=C(O)C1 | 41 ± 3 | [1,3] hydrogen shift |
| CN(CC=C=O)C(N)=O | 95 ± 3 |  |

---

Start: C/C=C1/C=C=COC1=O

| product | reaction energy (kJ/mol) | kind |
|---|---|---|
| C[C@H]1[C@@H]2C3=COC(=O)[C@@]312 | 78 ± 2 |  |

---

Start: CC(=S)NC(=O)C=C=O

| product | reaction energy (kJ/mol) | kind |
|---|---|---|
| C/C(S)=N\C(=O)C=C=O | 39 ± 3 | [1,3] hydrogen shift |
| C=C([S-])N/C(O)=C/C#[O+] | 160 ± 3 | [1,5] hydrogen shift |
| C=C([S-])N/C(O)=C\C#[O+] | 170 ± 3 | [1,5] hydrogen shift |
| C=C=O.CC(=S)N=C=O | 101 ± 3 | loss of ketene |
| CC(N)=S.O=C=C=C=O | 82 ± 3 |  |
| C#CO.CC(=S)N=C=O | 242 ± 3 |  |
| C.O=C=CC(=O)N=C=S | 64 ± 3 | loss of methane |

---

Start: O=NSC1NO1.SC1C=CCC1

| product | reaction energy (kJ/mol) | kind |
|---|---|---|
| ON(S[C@H]1NO1)[C@@H]1C=C(S)CC1 | -79 ± 4 | addition |
| O=NS[C@H]1ON1[C@H]1CC[C@@H](S)C1 | -98 ± 4 | addition |

---

Start: CC1(O)OC1=O.CCC1=NC1Br

| product | reaction energy (kJ/mol) | kind |
|---|---|---|
| CCC1=C(Br)N1[C@]1(O)O[C@@]1(C)O | 93 ± 4 | addition |

---

Start: CC1=NO/C1=C(/C)Cl

| product | reaction energy (kJ/mol) | kind |
|---|---|---|
| CC(Cl)=C=C(C)N=O | 73 ± 2 | ring opening |
| C=C=C1ON=C1C.Cl | 142 ± 2 | loss of hydrogen chloride |
| C=C(Cl)C1=C(C)NO1 | 54 ± 2 | [1,5] hydrogen shift |

---

Start: C[C@H]1[C@H]2OC(N)=C[C@@]12N

| product | reaction energy (kJ/mol) | kind |
|---|---|---|
| C/C=C\C(N)=C/C(N)=O | -114 ± 3 |  |
| C[C@H]1[C@@H](O)[C@@]1(N)C=C=N | 90 ± 3 |  |